Calculated reactions (electronic energies, gas phase; relative to separate molecules; from a machine-learned potential, ±4 kJ/mol)

Start: COC#CC=N.O=C(F)SCP
* CO/C(=C\C=N)PCSC(=O)F, activation energy 182 kJ/mol
* COC1=C=CNC(F)(SCP)O1, activation energy 184 kJ/mol